Calculated relative energies of isomers, kcal/mol (gas phase, electronic energies; best shapes found; from a machine-learned potential, ±0.6 kcal/mol)

CC1=C(C)C(=S)CC[SiH2]1  0
CSC1=C=C(C)[SiH2]CC1  31
C=[S+][C-]1C=C(C)[SiH2]CC1  33